Calculated start, saddle point and product (gas phase, no zero-point energy; ±0.5 kcal/mol)

[SiH3]/C=C\CCl → C=CC([SiH3])Cl ([1,3] shift of a group)

12
reactant, positions in Å
C -0.11 0.87 0.57
C 0.07 0.90 -0.76
C 0.18 -0.29 -1.65
Cl 1.81 -0.32 -2.42
Si -0.25 -0.60 1.70
H -0.18 1.84 1.06
H 0.16 1.86 -1.27
H -0.53 -0.24 -2.47
H 0.07 -1.22 -1.11
H 0.96 -0.69 2.54
H -0.41 -1.86 0.96
H -1.42 -0.42 2.58

12
transition state, 51.3 kcal/mol above the reactant
C 0.03 0.84 0.44
C -0.43 0.97 -0.86
C -0.46 -0.15 -1.67
Cl 2.06 -0.45 -0.80
Si 0.11 -0.71 1.50
H 0.31 1.76 0.94
H -0.48 1.95 -1.32
H -0.55 -0.06 -2.74
H -0.46 -1.14 -1.25
H 1.36 -0.74 2.27
H -0.14 -1.94 0.75
H -1.01 -0.53 2.46

12
product, 1.9 kcal/mol relative to the reactant
C 0.66 0.63 0.22
C -0.19 0.81 -1.00
C -1.19 0.02 -1.35
Cl 2.40 0.59 -0.28
Si 0.37 -0.91 1.27
H 0.59 1.52 0.85
H 0.06 1.67 -1.62
H -1.78 0.22 -2.24
H -1.48 -0.85 -0.77
H 1.31 -0.86 2.40
H 0.61 -2.11 0.45
H -1.01 -0.92 1.78

Changing bonds at start, saddle and product (Å; atoms numbered as listed): C3–Cl4 1.80, 2.68, 3.80; C1–Cl4 3.74, 2.71, 1.81


ClC/C=C/c1ccco1 → ClC[C@H]1C=C2OC=C[C@@H]21 (ring closure (ring of 4))

16
reactant, positions in Å
C 0.10 -0.15 0.86
C 1.40 0.14 0.87
C 2.21 0.18 2.12
Cl 2.85 1.84 2.40
C -0.73 -0.18 -0.32
C -0.54 0.16 -1.63
C -1.77 -0.10 -2.30
C -2.62 -0.57 -1.35
O -2.01 -0.62 -0.14
H -0.41 -0.37 1.79
H 1.93 0.36 -0.05
H 3.08 -0.46 2.06
H 1.61 -0.08 2.99
H 0.37 0.55 -2.06
H -1.99 0.05 -3.34
H -3.65 -0.89 -1.38

16
transition state, 59.0 kcal/mol above the reactant
C -0.31 -0.22 1.44
C 0.91 -0.40 0.68
C 2.23 0.17 1.11
Cl 2.16 1.95 1.26
C -1.13 0.06 0.39
C -0.31 0.36 -0.75
C -1.13 -0.11 -1.86
C -2.34 -0.39 -1.34
O -2.41 -0.26 0.03
H -0.47 -0.24 2.51
H 1.00 -1.33 0.12
H 3.02 -0.05 0.40
H 2.52 -0.21 2.09
H 0.26 1.27 -0.81
H -0.90 -0.10 -2.92
H -3.27 -0.65 -1.81

16
product, 43.9 kcal/mol relative to the reactant
C -0.38 -0.29 1.49
C 0.80 -0.36 0.52
C 2.11 0.32 0.86
Cl 1.90 2.03 1.31
C -1.16 0.21 0.52
C -0.14 0.32 -0.55
C -0.94 -0.34 -1.64
C -2.22 -0.33 -1.24
O -2.45 0.12 0.06
H -0.55 -0.67 2.48
H 1.01 -1.39 0.24
H 2.79 0.30 0.01
H 2.59 -0.17 1.71
H 0.22 1.31 -0.83
H -0.63 -0.61 -2.64
H -3.12 -0.59 -1.77

Changing bonds at start, saddle and product (Å; atoms numbered as listed): C2–C6 3.17, 2.03, 1.58